Computed reactions, easiest found (electronic energies, gas phase; products apart; machine-learned potential, ±0.5 kcal/mol)

Reactions of O=C=CC[N+](=O)[O-]

| product | barrier (kcal/mol) | reaction energy (kcal/mol) | kind |
|---|---|---|---|
| C=CC(=O)ON=O | 32 | -14 | [2,3] sigmatropic shift |
| O=C1CC=[N+]([O-])O1 | 48 | -14 |  |
| C=C=C=O.O=NO | 50 | 33 |  |
| O=C=CCON=O | 55 | 1 | [1,2] shift of a group |
| O=c1ccn(O)o1 | 63 | -14 |  |

Reactions of COC(=C=O)Cc1cccs1

| product | barrier (kcal/mol) | reaction energy (kcal/mol) | kind |
|---|---|---|---|
| CO[C@]12C[C@@]13C=C[C@@H](S3)C2=O | 55 | 40 |  |
| C=C1SC=CC1OC#COC | 68 | 60 | [3,3] sigmatropic shift |